Lowest calculated barriers found (gas phase, no zero-point energy; products apart; machine-learned potential, ±2 kJ/mol)

Reactions of OC[C@H]1N[C@H]1S

| product | barrier (kJ/mol) | reaction energy (kJ/mol) |
|---|---|---|
| NC(C=S)CO | 144 | -50 |
| OCCNC=S | 247 | -105 |
| OCC/N=C/S | 290 | -53 |


Reactions of C=CC[C@H]1N[C@@H]1CO

| product | barrier (kJ/mol) | reaction energy (kJ/mol) |
|---|---|---|
| C=CC/C=[NH+]/[CH-]CO | 224 | 105 |
| C=CC.OCC1C=N1 | 234 | 138 |
| C=CCC(C=N)CO | 256 | -50 |
| C=C/C=C/C(N)CO | 280 | -53 |
| C=CC/C=N/CCO | 297 | -41 |
| C=CCC1NC1=C.O | 345 | 91 |
| C[C@@H]1C[C@@H]2[C@@H](CO)N12 | 371 | 24 |
| C=CCC1CN1.C=O | 399 | 95 |


Reactions of C#CC[C@H]1N[C@H]1C(=C)C

| product | barrier (kJ/mol) | reaction energy (kJ/mol) |
|---|---|---|
| C#CC/C=[NH+]\[CH-]C(=C)C | 189 | 63 |